Calculated reaction energies (gas phase, no zero-point energy; reactants and products apart; closed-shell steps only; from a machine-learned potential, ±0.6 kcal/mol)

reaction, reaction energy (kcal/mol)
C/C(N)=C/OP.ClC1C[SiH2]C1 >> C[C@H](N)[C@@H](OP)[Si@@H]1C[C@H](Cl)C1  -23.4
C/C(N)=C/OP.ClC1C[SiH2]C1 >> C[C@](N)(COP)[Si@@H]1C[C@H](Cl)C1  -23.9
C/C(N)=C/OP.ClC1C[SiH2]C1 >> CC(N)(COP)C1(Cl)C[SiH2]C1  -17.5
C=C/C(CC(=C)C)=[O+]/COC >> C=C/C(=C/C(=C)C)OC[OH+]C  18.6
C=C/C(CC(=C)C)=[O+]/COC >> C=CC(/C=C(\[CH2+])C)OCOC  29.5
C/N=C(\C=S)CCON >> C=N/C(=C\S)CCON  1.4
C/N=C(\C=S)CCON >> CN1/C(=C/CON)C1S  26.1
CP1COC=C1Br >> C=P(C)=C(Br)C=O  23.3
CP1COC=C1Br >> CP1CC1(Br)C=O  -0.8
CP1COC=C1Br >> C=P1=C(Br)COC1  49.2
F[C@H](CS)[C@]1(CS)OCP1 >> C=P.O=C(CS)C(F)CS  8.7
F[C@H](CS)[C@]1(CS)OCP1 >> C=O.FC(CS)C(=P)CS  16.0
F[C@H](CS)[C@]1(CS)OCP1 >> F[C@H](CS)[C@]1(S)COCP1  -14.9
CC(/C=C\N)=C\OCF >> C/C(=C/C=N)COCF  1.8
CC(/C=C\N)=C\OCF >> CC1=C[C@H](N)[C@@H]1OCF  10.8
CC(/C=C\N)=C\OCF >> C/C(=C\OCF)C[C]N  35.4
CC(/C=C\N)=C\OCF >> C[C@H]1[C@H](C=N)[C@@H]1OCF  9.8